Lowest calculated barriers found (gas phase, electronic energies; reactants and products apart; closed-shell steps only)

# C/C=C(N)\C(C)=C(/S)Cl

| product | reaction energy (eV) | barrier (eV) | kind |
|---|---|---|---|
| CC1=C(N)[C@@H](C)[C@@]1(S)Cl | +0.02 ± 0.03 | 1.65 ± 0.03 | ring closure (ring of 4) |
| C=C/C(N)=C(/C)C(S)Cl | +0.07 ± 0.03 | 1.86 ± 0.03 | [1,5] hydrogen shift |
| C/C=C(/N)C(C)=C=S.Cl | +0.74 ± 0.03 | 2.22 ± 0.03 | loss of hydrogen chloride |
| CCC(=N)/C(C)=C(\S)Cl | -0.07 ± 0.03 | 2.81 ± 0.03 | [1,3] hydrogen shift |

# CC1CON=NC1(C)C

| product | reaction energy (eV) | barrier (eV) | kind |
|---|---|---|---|
| C=O.CC=C(C)C.N#N | -1.63 ± 0.03 | 0.87 ± 0.03 |  |
| C=CC.CC(C)=NN=O | +1.59 ± 0.03 | 2.68 ± 0.03 | retro-[4+2] cycloaddition |

# O[C@@H]1C[C@](O)(F)S1

| product | reaction energy (eV) | barrier (eV) | kind |
|---|---|---|---|
| O=C(F)CC(O)S | -0.68 ± 0.02 | 1.57 ± 0.02 |  |
| F.O=C1CC(O)S1 | -0.09 ± 0.02 | 1.61 ± 0.02 | loss of hydrogen fluoride |
| O=CCC(O)(F)S | -0.19 ± 0.02 | 1.71 ± 0.02 |  |
| C=CO.OC(F)=S | +0.69 ± 0.02 | 2.03 ± 0.02 | retro-[2+2] cycloaddition |
| C=C(O)F.OC=S | +0.76 ± 0.02 | 2.07 ± 0.02 | retro-[2+2] cycloaddition |
| F.OC1=CC(O)S1 | +0.89 ± 0.02 | 2.46 ± 0.02 | loss of hydrogen fluoride |

# C=C=C(O)NSC

| product | reaction energy (eV) | barrier (eV) | kind |
|---|---|---|---|
| C=CC(=N)O.C=S | -0.58 ± 0.02 | 1.26 ± 0.02 |  |
| C=CC(=O)NSC | -1.70 ± 0.02 | 1.43 ± 0.02 | [1,3] hydrogen shift |
| C=C/C(O)=N/SC | -1.39 ± 0.02 | 1.74 ± 0.02 | [1,3] hydrogen shift |
| C#CC(=O)NSC.[H][H] | +0.59 ± 0.02 | 2.49 ± 0.02 | loss of hydrogen |
| C=C=C(N)O.C=S | +0.73 ± 0.02 | 2.65 ± 0.02 |  |
| C=C=C=NSC.O | +0.68 ± 0.02 | 2.72 ± 0.02 | loss of water |

# CC12CCCN1C2

| product | reaction energy (eV) | barrier (eV) | kind |
|---|---|---|---|
| [CH2-][N+]1=C(C)CCC1 | +0.81 ± 0.02 | 2.19 ± 0.02 | ring opening |
| CC12[CH-][NH+]1CCC2 | +2.13 ± 0.02 | 2.82 ± 0.02 | [1,2] hydrogen shift |
| CC1(C)CCC=N1 | -0.83 ± 0.02 | 2.89 ± 0.02 |  |
| C=C1CCCNC1 | -0.36 ± 0.02 | 3.15 ± 0.02 |  |
| C=C1CCC=NC1.[H][H] | +0.89 ± 0.02 | 3.36 ± 0.02 | loss of hydrogen |
| C=NCC1(C)CC1 | +0.56 ± 0.02 | 3.49 ± 0.09 |  |

# C[C@@H]1C[C@]2(S)CCNN1S2

| product | reaction energy (eV) | barrier (eV) | kind |
|---|---|---|---|
| C[C@@H]1C[C@]([S-])(S)CC[NH+]=N1 | +1.62 ± 0.03 | 1.84 ± 0.09 | ring opening |

# CNC(C)CCS

| product | reaction energy (eV) | barrier (eV) | kind |
|---|---|---|---|
| C=CCCS.CN | +0.87 ± 0.02 | 2.99 ± 0.02 | loss of methylamine |
| C/C=C/CS.CN | +0.77 ± 0.02 | 3.10 ± 0.02 | loss of methylamine |
| C=CC(C)NC.S | +0.91 ± 0.02 | 3.18 ± 0.02 | loss of hydrogen sulfide |
| C/C=N/C.CCS | +0.63 ± 0.02 | 4.42 ± 0.02 |  |

# COCC1(OC)CN=NCN1

| product | reaction energy (eV) | barrier (eV) | kind |
|---|---|---|---|
| CO.COCC1=NCN=NC1 | +0.40 ± 0.03 | 2.33 ± 0.03 | loss of methanol |
| CO.CO/C=C1/CN=NCN1 | +0.69 ± 0.03 | 2.39 ± 0.04 | loss of methanol |
| C=NNC/N=C(\COC)OC | +0.17 ± 0.03 | 2.83 ± 0.04 |  |
| COCC1(OC)C=N[N-]C[NH2+]1 | +1.45 ± 0.03 | 3.01 ± 0.04 | hydrogen shift |
| CNC/N=N\CC(=O)COC | +0.32 ± 0.03 | 3.16 ± 0.03 |  |
| COC1=NCN=NC1.[CH2-][OH+]C | +3.93 ± 0.03 | 3.37 ± 0.03 |  |
| COC.COC1=NCN=NC1 | +0.28 ± 0.03 | 4.65 ± 0.03 |  |

# CC(=O)OCc1ccc(N)cc1

| product | reaction energy (eV) | barrier (eV) | kind |
|---|---|---|---|
| C=C=O.Nc1ccc(CO)cc1 | +1.79 ± 0.04 | 3.30 ± 0.04 | loss of ketene |
| CC(=O)OCC1=CCC(=N)C=C1 | +1.19 ± 0.04 | 3.51 ± 0.04 | hydrogen shift |
| C[C@@]1(O)OC=C2C=CC(N)=C[C@H]21 | +1.55 ± 0.04 | 3.54 ± 0.04 |  |

# C=NC1(CO)CNNC1

| product | reaction energy (eV) | barrier (eV) | kind |
|---|---|---|---|
| C=O.CN=C1CNNC1 | +0.89 ± 0.03 | 2.05 ± 0.03 | loss of formaldehyde |
| C1NC2(CNNC2)CO1 | -0.34 ± 0.03 | 2.52 ± 0.03 |  |
| C=NC1(CO)[CH-]N[NH2+]C1 | +2.92 ± 0.03 | 3.16 ± 0.03 | hydrogen shift |

# BNCC(=C)C.NCCNO

| product | reaction energy (eV) | barrier (eV) | kind |
|---|---|---|---|
| BNCC(C)(C)ONCCN | -0.87 ± 0.03 | 2.05 ± 0.03 | addition |
| BNCC(C)(C)N(O)CCN | -0.96 ± 0.03 | 3.22 ± 0.03 | addition |

# CN(C)CC(C)(C)N

| product | reaction energy (eV) | barrier (eV) | kind |
|---|---|---|---|
| CC(C)=CN(C)C.N | +0.61 ± 0.02 | 3.10 ± 0.02 | loss of ammonia |
| CC1(C)CN1.CNC | +1.32 ± 0.02 | 3.67 ± 0.02 | loss of dimethylamine |
| CC(C)=N.CN(C)C | +0.70 ± 0.02 | 4.33 ± 0.02 |  |
| CCC(C)(N)N(C)C | 0.00 ± 0.02 | 4.65 ± 0.03 |  |
| CC(CN)CN(C)C | +0.12 ± 0.02 | 5.09 ± 0.03 |  |